C#CC=C=O with 6 partners: lowest calculated barriers found (electronic energies, gas phase; relative to separate molecules; from a machine-learned potential)

barrier and reaction energy in kcal/mol
silane → C#C/C=C/O[SiH3]   26.6 ± 0.4   -44.4 ± 0.4
phosphaethene → O=C1C=C=CPC1   13.1 ± 0.5   -35.0 ± 0.5
formic acid → C#CCC(=O)OC=O   14.5 ± 0.3   -21.0 ± 0.3
vinyl alcohol → C#CCC(=O)CC=O   18.0 ± 0.3   -34.0 ± 0.3
water → C=C=CC(=O)O   30.6 ± 0.3   -37.8 ± 0.2
hydroxylamine → C=C=CC(=O)ON   26.2 ± 0.5   -39.5 ± 0.5